c1ccc(C2CC2)nc1 with 7 partners: lowest computed barriers found (electronic energies, gas phase; relative to separate molecules; ±0.9 kcal/mol)

- ozone → C1=NC(C2CC2)=C[C@H]2OOO[C@@H]12 (barrier 13.1 kcal/mol, reaction energy -20.9 kcal/mol)
- phosphaethene → C1=C[C@H]2CP[C@@H]1N=C2C1CC1 (barrier 16.4 kcal/mol, reaction energy -12.7 kcal/mol)
- methyl vinyl ether → CO[C@H]1C[C@@H]2C=C[C@H]1C(C1CC1)=N2 (barrier 32.0 kcal/mol, reaction energy -3.7 kcal/mol)
- furan → C1=C[C@H]2[C@H]3C=C[C@](C4CC4)(N=C3)[C@H]2O1 (barrier 38.8 kcal/mol, reaction energy 11.1 kcal/mol)
- hydroxyborane → OB[C@H]1C=C[C@H](C2CC2)N=C1 (barrier 39.7 kcal/mol, reaction energy 4.4 kcal/mol)
- pyrrole → C1=C[C@H]2[C@@H](N1)[C@H]1C=C[C@@H]2C(C2CC2)=N1 (barrier 40.0 kcal/mol, reaction energy 17.0 kcal/mol)
- imidazole → C1=C[C@]2(C3CC3)N=C[C@H]1[C@@H]1NC=N[C@@H]12 (barrier 41.8 kcal/mol, reaction energy 15.1 kcal/mol)